Lowest calculated barriers found (electronic energies, gas phase; relative to separate molecules; products apart, ions in contact; ±0.6 kcal/mol)

reaction, barrier, reaction energy (kcal/mol)
C=COC.CC(=O)OC(=O)CCCO>>COC(CC(C)=O)OC(=O)CCCO  31.6  -23.2
C=COC.CC(=O)OC(=O)CCCO>>COCCC(O)CCC(=O)OC(C)=O  100.9  -21.1
CO[C@H]1NC(C)(C)N[C@]1(C)Cl>>COC1NC(C)(C)N=C1C.Cl  15.8  11.2
CO[C@H]1NC(C)(C)N[C@]1(C)Cl>>COC1[NH2+]C(C)(C)N=C1C.[Cl-]  66.5  0.9
CO[C@H]1NC(C)(C)N[C@]1(C)Cl>>C=C(C)N[C@](C)(Cl)[C@H](N)OC  82.9  17.9
CO[C@H]1NC(C)(C)N[C@]1(C)Cl>>C.CO[C@H]1N=C(C)N[C@]1(C)Cl  87.9  6.8
CCSC(=S)C(Cl)Br>>C=C.S=C(S)C(Cl)Br  47.6  29.5
CCSC(=S)C(Cl)Br>>CCSC(Cl)C(=S)Br  56.3  6.8
CCSC(=S)C(Cl)Br>>CCS/C(S)=C(\Cl)Br  58.1  9.6
CCSC(=S)C(Cl)Br>>CCSC(Br)C(=S)Cl  63.9  5.4